Computed barriers and reaction energies (gas phase, no zero-point energy; reactants and products apart; closed-shell steps only; ±3 kJ/mol)

reactant: CNCCC[NH2:3].F[C:1]1=CO[CH2:2]1
product: CNCCC[NH:3][CH2:2]O/C=[CH:1]/F
bonds: broken C1–C2, N3–H4; formed C1–H4, C2–N3
reaction energy: -142 kJ/mol
barrier: 242 kJ/mol

reactant: FC1=[CH:1][O:2]C1.NCCC[NH:4][CH3:3]
product: FC(C[OH:2])=[CH2:1].NCCC[N:4]=[CH2:3]
bonds: broken C1–O2, C3–H5, N4–H6; formed C1–H5, O2–H6
reaction energy: -114 kJ/mol
barrier: 279 kJ/mol